[R]N(C(=O)O)P(C)C (loss of carbon dioxide): computed barriers against R (gas phase, no zero-point energy; lowest routes found; from a machine-learned potential)

R = oxiranyl: CP(C)N(C(=O)O)C1CO1 → CP(C)NC1CO1.O=C=O

barrier, kJ/mol
CP(C)N(Br)C(=O)O → CP(C)NBr.O=C=O: 164 ± 2
C=CCN(C(=O)O)P(C)C → C=CCNP(C)C.O=C=O: 175 ± 3
CP(C)N(C(=O)O)C1CO1 → CP(C)NC1CO1.O=C=O: 178 ± 3
CP(C)N(C(=O)O)c1ccc(C(F)(F)F)cc1 → CP(C)Nc1ccc(C(F)(F)F)cc1.O=C=O: 180 ± 5
C#CN(C(=O)O)P(C)C → C#CNP(C)C.O=C=O: 186 ± 3
CP(C)N(C(=O)O)C(F)F → CP(C)NC(F)F.O=C=O: 190 ± 3